Computed reactant, transition state and product (electronic energies, gas phase; ±2 kJ/mol)

C[C@@H]1CC[C@H](O)[C@H]1Cl → CC1CCC=C1Cl.O (loss of water)

Start (Å)
C -2.215 -0.590 -0.103
C -0.700 -0.624 -0.140
C -0.027 -0.541 1.244
C 1.351 0.129 1.015
C 1.412 0.433 -0.481
O 2.169 1.598 -0.718
C -0.056 0.548 -0.856
Cl -0.295 0.547 -2.625
H -2.608 -1.430 0.468
H -2.633 -0.636 -1.108
H -2.561 0.332 0.369
H -0.369 -1.535 -0.646
H 0.056 -1.524 1.701
H -0.639 0.071 1.906
H 1.430 1.071 1.555
H 2.184 -0.497 1.324
H 1.834 -0.415 -1.028
H 2.167 1.760 -1.665
H -0.452 1.497 -0.494

Saddle point (Å), 295 kJ/mol above the start
C -2.191 -0.587 -0.023
C -0.690 -0.793 -0.099
C 0.054 -0.498 1.210
C 1.501 -0.239 0.772
C 1.355 0.386 -0.583
O 1.047 2.162 -0.211
C 0.020 0.158 -1.043
Cl -0.261 -0.019 -2.771
H -2.647 -1.284 0.679
H -2.651 -0.739 -0.999
H -2.414 0.430 0.302
H -0.488 -1.829 -0.403
H -0.027 -1.308 1.933
H -0.361 0.406 1.661
H 2.090 0.351 1.467
H 2.015 -1.192 0.609
H 2.206 0.506 -1.241
H 1.410 2.721 -0.912
H 0.082 1.558 -0.628

Product (Å), 38 kJ/mol from the start
C -2.017 -0.348 -0.138
C -0.622 -0.950 -0.168
C 0.189 -0.689 1.118
C 1.653 -0.485 0.681
C 1.529 -0.111 -0.772
O 0.101 2.648 0.290
C 0.296 -0.366 -1.212
Cl -0.235 -0.155 -2.839
H -2.600 -0.794 0.668
H -2.545 -0.522 -1.075
H -1.961 0.726 0.036
H -0.702 -2.025 -0.364
H 0.075 -1.490 1.845
H -0.180 0.232 1.571
H 2.155 0.283 1.267
H 2.239 -1.402 0.778
H 2.342 0.250 -1.384
H -0.041 3.425 -0.253
H 0.373 1.964 -0.329

Bond lengths, start to saddle to product (Å; atoms in order): C5–O6 1.41, 1.84, 3.28; C7–H19 1.09, 1.46, 2.49; O6–H19 2.63, 1.21, 0.96